Isomers, calculated energies in kcal/mol (electronic energies, gas phase; best shapes found; machine-learned potential, ±0.7 kcal/mol)

C[C@@H]1C[C@@H](N)CC(=O)O1  0.0
CC(=O)CC(N)CC=O  14.9
CC1=C[C@@H](N)C[C@@H](O)O1  16.5
CC(=O)CC(N)/C=C\O  20.2
C/C(O)=C/C(N)CC=O  23.4
C=C(O)CC(N)CC=O  24.2
CC(=O)C[C@@H]1C[C@H](O)N1  26.2

CC(=O)NCCCCC=O  0.0
C[C@@]1(O)NCC[C@@H]1CC=O  9.4
CC(=O)C(CC=O)CCN  12.4
C=C(O)C(CC=O)CCN  25.0

CC(=O)NC(C)CCOC=O  0.0
CC(=O)NC(CC=O)CCO  7.8
CC1=N[C@@H](CCO)C[C@@H](O)O1  18.4
CC(=O)N1[C@@H](CCO)C[C@H]1O  24.4

C#CCC1=NNCC1=O  0.0
C=C=COC1(C#N)CN1  21.9
C=C=COC1=C=NNC1  77.5

C=C1CC(OC(F)(F)F)C=CO1  0.0
C#CCC(CC=O)OC(F)(F)F  20.4
C#CCC(/C=C/O)OC(F)(F)F  29.4

N#Cc1ccc(C(C[SiH3])CC=O)cc1  0.0
N#CC1=C[C@@H]2C(=O)C[C@@H](C[SiH3])C2=CC1  12.3
N#CC1=CCC2=C[C@@H]1[SiH2]C[C@H]2CC=O  44.6